Reactions found by calculation (electronic energies, gas phase; relative to separate molecules; closed-shell steps only; ±0.04 eV)

C/[CH:2]=C(/Br)C#[CH:1].OCN1C[CH:3]1O → C[CH2:2]C(Br)=C=[CH:1][C:3]1(O)CN1CO (addition): broken C3–H4; formed C1–C3, C2–H4; activation energy 2.89 eV, energy change -1.19 eV